Calculated reaction path (gas phase, electronic energies; ±0.7 kcal/mol)

C[Si@@H]1C[C@@H](Cl)CC[C@@]1(C)N → C[Si@@H]1C=CCC[C@@]1(C)N.Cl (loss of hydrogen chloride)

26
reactant, positions in Å
C -2.077 -0.015 -1.824
Si -1.148 0.371 -0.252
C -0.013 1.852 -0.487
C 1.009 1.988 0.637
Cl 0.172 2.528 2.144
C 1.797 0.713 0.917
C 0.970 -0.503 1.334
C -0.002 -1.041 0.275
C 0.766 -1.609 -0.915
N -0.716 -2.177 0.897
H -1.396 -0.154 -2.664
H -2.669 -0.925 -1.715
H -2.764 0.793 -2.077
H -2.112 0.610 0.846
H -0.566 2.785 -0.603
H 0.543 1.696 -1.419
H 1.703 2.798 0.424
H 2.369 0.488 0.013
H 2.525 0.930 1.700
H 0.409 -0.250 2.237
H 1.647 -1.319 1.608
H 0.085 -2.068 -1.635
H 1.333 -0.844 -1.446
H 1.458 -2.379 -0.568
H -1.363 -2.591 0.235
H -1.275 -1.852 1.678

26
transition state, 51.6 kcal/mol above the reactant
C -1.774 0.012 -2.157
Si -1.170 0.312 -0.421
C -0.085 1.847 -0.348
C 1.219 1.776 0.177
Cl 0.415 3.019 2.344
C 1.790 0.595 0.861
C 0.806 -0.454 1.362
C -0.092 -1.074 0.281
C 0.749 -1.736 -0.807
N -0.861 -2.147 0.939
H -0.944 -0.116 -2.852
H -2.395 -0.884 -2.200
H -2.381 0.849 -2.503
H -2.326 0.507 0.482
H -0.313 2.307 0.759
H -0.258 2.689 -1.011
H 1.904 2.598 0.004
H 2.456 0.161 0.098
H 2.438 0.936 1.665
H 0.192 0.008 2.141
H 1.365 -1.265 1.834
H 0.114 -2.297 -1.495
H 1.304 -1.011 -1.405
H 1.455 -2.434 -0.355
H -1.476 -2.604 0.277
H -1.453 -1.764 1.668

26
product, 14.5 kcal/mol relative to the reactant
C -1.891 -0.037 -2.121
Si -1.111 0.337 -0.469
C 0.070 1.772 -0.581
C 1.298 1.708 -0.034
Cl -0.309 3.009 2.868
C 1.849 0.573 0.785
C 0.842 -0.459 1.286
C -0.056 -1.076 0.208
C 0.784 -1.733 -0.881
N -0.838 -2.146 0.862
H -1.130 -0.215 -2.881
H -2.525 -0.923 -2.059
H -2.516 0.792 -2.456
H -2.179 0.621 0.524
H -0.105 2.659 1.647
H -0.168 2.668 -1.147
H 1.988 2.535 -0.183
H 2.631 0.083 0.197
H 2.367 1.002 1.647
H 0.210 0.007 2.050
H 1.378 -1.275 1.781
H 0.148 -2.255 -1.599
H 1.374 -1.002 -1.436
H 1.459 -2.467 -0.434
H -1.450 -2.596 0.191
H -1.439 -1.753 1.578

Bond lengths, start to saddle to product (Å; atoms in order): C3–H15 1.09, 1.22, 2.40; C4–Cl5 1.81, 2.62, 3.56; Cl5–H15 2.86, 1.88, 1.29


C=C(C(C)=O)[C@@H]1C[C@@H]1Cl → CC(=O)C1=CC(Cl)CC1 ([1,3] shift of a group)

18
reactant, positions in Å
C 0.747 1.728 0.948
C 0.022 0.704 0.491
C -1.415 0.956 0.121
C -2.229 -0.212 -0.368
O -1.898 2.066 0.215
C 0.563 -0.674 0.350
C 2.018 -0.904 0.032
C 0.977 -1.220 -0.991
Cl 0.852 -0.201 -2.411
H 0.292 2.705 1.034
H 1.781 1.605 1.237
H -3.242 0.119 -0.566
H -1.785 -0.622 -1.275
H -2.240 -1.008 0.378
H 0.096 -1.416 0.986
H 2.618 -0.027 -0.160
H 2.533 -1.729 0.502
H 0.752 -2.249 -1.221

18
transition state, 50.9 kcal/mol above the reactant
C 0.710 1.350 0.975
C -0.140 0.467 0.377
C -1.592 0.897 0.292
C -2.638 -0.153 0.018
O -1.895 2.059 0.435
C 0.202 -0.787 -0.189
C 2.598 -0.485 -0.249
C 1.448 -1.080 -0.925
Cl 1.320 -0.529 -2.663
H 0.366 2.353 1.183
H 1.678 1.039 1.329
H -3.619 0.304 0.105
H -2.510 -0.554 -0.988
H -2.551 -0.981 0.720
H -0.529 -1.584 -0.171
H 2.920 0.518 -0.476
H 3.103 -1.055 0.517
H 1.566 -2.160 -0.985

18
product, -28.9 kcal/mol relative to the reactant
C 1.087 0.855 0.667
C -0.183 0.162 0.247
C -1.502 0.556 0.789
C -2.733 -0.123 0.247
O -1.568 1.415 1.648
C 0.058 -0.845 -0.603
C 2.114 0.339 -0.356
C 1.525 -0.981 -0.869
Cl 1.862 -1.263 -2.608
H 0.981 1.938 0.658
H 1.342 0.571 1.690
H -3.609 0.266 0.757
H -2.818 0.060 -0.824
H -2.670 -1.200 0.392
H -0.669 -1.520 -1.028
H 2.174 1.030 -1.193
H 3.113 0.211 0.051
H 1.939 -1.852 -0.363

Bond lengths, start to saddle to product (Å; atoms in order): C6–C7 1.51, 2.42, 2.38; C1–C7 3.06, 2.90, 1.54